Computed reactant, transition state and product (gas phase, electronic energies; machine-learned potential, ±0.4 kcal/mol)

C[C@@H](O)[C@H](O)F → CC(O)C=O.F (loss of hydrogen fluoride)

13
reactant, positions in Å
C 0.208 -1.026 0.370
O 0.388 -1.405 -0.948
C -0.491 0.321 0.376
O -1.668 0.269 -0.401
C 0.448 1.420 -0.088
F -0.574 -1.966 1.011
H 1.152 -0.993 0.917
H 0.842 -2.250 -0.970
H -0.814 0.509 1.399
H -1.442 -0.153 -1.234
H -0.080 2.370 -0.075
H 1.319 1.497 0.563
H 0.789 1.224 -1.104

13
transition state, 44.9 kcal/mol above the reactant
C 0.456 -0.872 0.111
O 0.476 -1.498 -1.019
C -0.438 0.318 0.268
O -1.521 0.254 -0.616
C 0.422 1.558 0.024
F -0.386 -2.300 0.803
H 1.318 -0.930 0.778
H -0.046 -2.351 -0.349
H -0.823 0.329 1.288
H -1.244 -0.299 -1.356
H -0.215 2.436 0.101
H 1.224 1.640 0.758
H 0.854 1.530 -0.975

13
product, 1.5 kcal/mol relative to the reactant
C -0.023 -0.697 0.273
O -0.424 -1.589 -0.446
C -0.558 0.700 0.175
O -1.523 0.804 -0.834
C 0.585 1.674 -0.072
F 0.972 -3.724 0.227
H 0.756 -0.885 1.024
H 0.410 -3.060 -0.111
H -1.007 0.921 1.153
H -1.688 -0.085 -1.166
H 0.184 2.681 -0.135
H 1.311 1.638 0.742
H 1.083 1.439 -1.010

Bond lengths, start to saddle to product (Å; atoms in order): C1–F6 1.38, 1.80, 3.19; O2–H8 0.96, 1.20, 1.72; F6–H8 2.45, 1.20, 0.93